Computed reactant, transition state and product (gas phase, no zero-point energy; ±3 kJ/mol)

CC[NH+]1[BH2-]C1(COC)C(=O)Br → C.C=[N+]1[BH2-]C1(COC)C(=O)Br (loss of methane)

Reactant (Å):
B 2.164 -0.581 0.312
C 0.600 -0.757 0.660
C -0.142 0.314 1.380
O -1.479 0.361 0.916
C -2.262 1.235 1.701
N 1.008 -0.480 -0.753
C 0.583 0.738 -1.476
C -0.022 0.357 -2.813
C 0.118 -2.142 0.757
O 0.111 -2.948 -0.119
Br -0.440 -2.666 2.552
H 2.627 0.480 0.598
H 2.831 -1.560 0.215
H -0.115 0.099 2.451
H 0.353 1.279 1.225
H -1.856 2.252 1.682
H -2.304 0.893 2.739
H -3.263 1.241 1.282
H 0.864 -1.323 -1.299
H 1.458 1.371 -1.605
H -0.149 1.269 -0.875
H -0.308 1.253 -3.360
H 0.692 -0.195 -3.421
H -0.912 -0.255 -2.670

Transition state (Å), 429 kJ/mol above it:
B 2.236 -0.579 0.484
C 0.608 -0.671 0.722
C -0.033 0.456 1.461
O -1.330 0.716 0.920
C -2.053 1.600 1.751
N 1.153 -0.405 -0.594
C 0.625 0.565 -1.459
C -0.140 -0.319 -2.941
C -0.044 -1.987 0.764
O -0.225 -2.743 -0.135
Br -0.599 -2.527 2.583
H 2.730 0.423 0.916
H 2.864 -1.590 0.414
H -0.120 0.210 2.522
H 0.593 1.350 1.367
H -1.533 2.558 1.858
H -2.195 1.167 2.744
H -3.021 1.768 1.290
H 0.433 -0.696 -1.847
H 1.355 1.143 -2.013
H -0.248 1.107 -1.110
H -1.043 0.268 -3.030
H 0.567 -0.199 -3.750
H -0.428 -1.379 -2.839

Product (Å), at 107 kJ/mol:
B 2.424 -0.261 0.706
C 0.814 -0.279 1.010
C 0.175 0.785 1.841
O -1.086 1.093 1.275
C -1.793 2.027 2.063
N 1.322 0.195 -0.272
C 0.723 0.555 -1.322
C -0.769 -1.493 -3.622
C 0.121 -1.573 0.868
O -0.042 -2.207 -0.121
Br -0.481 -2.296 2.592
H 3.036 0.629 1.207
H 2.934 -1.289 0.395
H 0.061 0.433 2.868
H 0.817 1.672 1.844
H -1.231 2.961 2.164
H -1.989 1.624 3.060
H -2.735 2.226 1.563
H -0.468 -1.873 -2.649
H 1.305 0.843 -2.188
H -0.360 0.574 -1.352
H -1.478 -0.678 -3.497
H 0.102 -1.139 -4.169
H -1.244 -2.291 -4.188

Changing bonds at start, saddle and product (Å; atoms numbered as listed): N6-H19 1.01, 1.47, 3.63; C7-C8 1.52, 1.89, 3.42; C8-H19 2.43, 1.29, 1.09